Computed barriers and reaction energies (electronic energies, gas phase; products apart; closed-shell steps only; machine-learned potential)

CC[NH:1]OC(C)(C)/N=[N:2]/C>>CC[N-:1]OC(C)(C)/N=[NH+:2]/C
broken N1–H3; formed N2–H3
Ea = 41.4 ± 2.1 kcal/mol, reaction energy 39.7 ± 2.2 kcal/mol

C/N=N/C(C)(C)[O:3][NH:2][CH2:1]C>>C/N=N/C(C)(C)[OH:3].C[CH:1]=[NH:2]
broken C1–H4, N2–O3; formed O3–H4
Ea = 59.3 ± 0.7 kcal/mol, reaction energy -24.7 ± 0.7 kcal/mol

CCN[O:1][C:2](C)(/N=N/C)[CH3:3]>>C/N=N/[C:2](C)=[CH2:3].CCN[OH:1]
broken O1–C2, C3–H4; formed O1–H4
Ea = 75.4 ± 0.7 kcal/mol, reaction energy 19.9 ± 0.7 kcal/mol

C/N=N/C(C)(C)O[NH:3][CH2:2][CH3:1]>>C/N=N/C(C)(C)O[N:3]=[CH2:2].[CH4:1]
broken C1–C2, N3–H4; formed C1–H4
Ea = 93.7 ± 2.1 kcal/mol, reaction energy 11.3 ± 0.7 kcal/mol

CC[C:1](=O)[C:2](NN)(C(C)C)[CH3:3]>>CC(C)[C:2](NN)=[CH2:3].CC[CH:1]=O
broken C1–C2, C3–H4; formed C1–H4
Ea = 85.3 ± 0.8 kcal/mol, reaction energy 25.2 ± 0.8 kcal/mol

CC(C)[C:3](C)(NN)[C:2](=O)[CH2:1]C>>CC(C)[CH:3](C)NN.C[CH:1]=[C:2]=O
broken C1–H4, C2–C3; formed C3–H4
Ea = 89.1 ± 0.8 kcal/mol, reaction energy 32.4 ± 0.8 kcal/mol

C/C(=[O+]/C[O:2]C)[CH2:1]Cl>>C/C(OC[OH+:2]C)=[CH:1]\Cl
broken C1–H3; formed H3–O2
Ea = 28.5 ± 0.6 kcal/mol, reaction energy 18.8 ± 0.6 kcal/mol

C/[C:1](CCl)=[O+]/CO[CH3:2]>>C[CH:1](CCl)OC[O+]=[CH2:2]
broken C2–H3; formed C1–H3
Ea = 30.5 ± 0.6 kcal/mol, reaction energy 6.6 ± 0.6 kcal/mol

C[C@H](F)O[C@:1](C)([OH:2])[F:3]>>CC(F)O[C:1](C)=[O:2].[FH:3]
broken C1–F3, O2–H4; formed F3–H4
Ea = 35.1 ± 0.6 kcal/mol, reaction energy 1.0 ± 0.6 kcal/mol

C[C@H](F)[O:1][C@@:2](C)(F)[OH:3]>>CC(F)[OH:1].C[C:2](F)=[O:3]
broken O1–C2, O3–H4; formed O1–H4
Ea = 45.4 ± 0.6 kcal/mol, reaction energy 5.6 ± 0.6 kcal/mol

C[C@@](O)(F)O[C@H:2]([CH3:1])[F:3]>>CC(O)(F)O[CH:2]=[CH2:1].[FH:3]
broken C1–H4, C2–F3; formed F3–H4
Ea = 57.1 ± 0.6 kcal/mol, reaction energy 23.1 ± 0.6 kcal/mol

C[C@H](F)O[C@@:1](O)([CH3:2])[F:3]>>CC(F)O[C:1](O)=[CH2:2].[FH:3]
broken C1–F3, C2–H4; formed F3–H4
Ea = 58.8 ± 0.6 kcal/mol, reaction energy 26.4 ± 0.6 kcal/mol

C[C@H](F)O[C@:1](F)([CH3:2])[OH:3]>>CC(F)O[C:1](F)=[O:3].[CH4:2]
broken C1–C2, O3–H4; formed C2–H4
Ea = 87.8 ± 0.6 kcal/mol, reaction energy 6.1 ± 0.6 kcal/mol